[R]c1ccco1 with vinyl alcohol ([4+2] cycloaddition): computed barriers against R (gas phase, electronic energies; relative to separate molecules; lowest routes found; machine-learned potential, ±0.019 eV)

R = methyl: C=CO.Cc1ccco1 → C[C@]12C=C[C@H](C[C@@H]1O)O2

| R | barrier relative to R = H (eV) | reaction energy (eV) |
|---|---|---|
| allyl | -0.05 | -0.47 |
| H | 0.00 | -0.47 |
| methyl | -0.01 | -0.43 |
| methoxymethyl | -0.02 | -0.57 |
| propargyl | -0.04 | -0.48 |
| propynyl | -0.07 | -0.33 |
| cyclopropyl | 0.00 | -0.43 |
| methylthio | -0.04 | -0.51 |
(R = H: 1.23 eV)